Calculated reactions, lowest barriers found (electronic energies, gas phase; reactants and products apart; from a machine-learned potential, ±0.4 kcal/mol)

Start: Cl.[SiH3]CN=C=S
→ [SiH3]CNC(=S)Cl: activation energy 25.3 kcal/mol, ΔE -8.2 kcal/mol
→ [SiH3]C/N=C(/S)Cl: activation energy 25.7 kcal/mol, ΔE 0.3 kcal/mol
→ S=C=NC[SiH2]Cl.[H][H]: activation energy 37.1 kcal/mol, ΔE -19.2 kcal/mol